[1,4] hydrogen shift, calculated barrier and reaction energy (electronic energies, gas phase; closed-shell steps only; machine-learned potential)

barrier, reaction energy in kcal/mol
CCN1CC1=C=NC>>C/C=[N+]1\C[C-]1/C=N\C  42.4 ± 0.6  +15.1 ± 0.6
CCC(=[NH2+])C(=O)[O-]>>C/C=C(\N)C(=O)O  24.3 ± 0.5  -15.1 ± 0.5
CC/C(C)=C(\F)SN>>CCC(C)C(F)=S=N  53.3 ± 0.6  +24.9 ± 0.6
NOPNC(=C=S)C=O>>NO/P=[NH+]\C(C=S)=C/[O-]  21.9 ± 0.6  -1.8 ± 0.6
CC(C)=CNN>>CC(C)/C=[NH+]/[NH-]  73.3 ± 0.5  +14.4 ± 0.4
[O+]#C[C@]12[BH2-][C@H]1OCC2>>O=C[C@]12[BH2-][C@H]1[O+]=CC2  66.7 ± 0.6  +20.4 ± 0.6
CCC(=[NH2+])C(=O)[O-]>>C/C=C(/N)C(=O)O  27.6 ± 0.5  -10.9 ± 0.5
CC1CCCN1C#CS>>CC1CCC=[N+]1/[C-]=C/S  54.6 ± 0.6  +20.0 ± 0.7
CS(=O)C1=CC(c2cccs2)C1>>C=S(=O)=C1CC(c2cccs2)C1  71.1 ± 0.8  +43.8 ± 0.8
ON1COCC1=C=S>>O=[N+]1COC/C1=C\[S-]  29.5 ± 2.1  -19.0 ± 0.6
C=Nc1c(C)s[nH]c1=O>>C=NC1=C([O-])[NH2+]SC1=C  101.8 ± 0.6  +42.8 ± 0.6
CN[C@H]1C(C)=CC[C@H]1N>>C[NH2+][C@H]1C(C)=C[CH-][C@H]1N  55.8 ± 0.6  +54.5 ± 0.6